Computed reactions, easiest found (electronic energies, gas phase; products in contact; closed-shell steps only; machine-learned potential)

reaction, reaction energy, barrier (kcal/mol)
CC([NH3+])[SiH3] >> CC[SiH2][NH3+]  -26.6 ± 0.3  51.8 ± 0.3
CC([NH3+])[SiH3] >> CC1[NH2+][SiH2]1.[H][H]  26.7 ± 0.3  52.3 ± 0.3
CC([NH3+])[SiH3] >> C=C[SiH3].[NH4+]  15.5 ± 0.3  52.5 ± 0.3
CC([NH3+])[SiH3] >> CC(=[NH2+])[SiH3].[H][H]  24.4 ± 0.3  78.1 ± 0.3
CC([NH3+])[SiH3] >> CC([NH3+])=[SiH2].[H][H]  52.5 ± 0.3  87.8 ± 0.3
CC([NH3+])C(N)=O >> CC(N)C(=[NH2+])O  3.6 ± 0.4  4.9 ± 0.4
CC([NH3+])C(N)=O >> CC(N)C([NH3+])=O  21.6 ± 0.4  26.3 ± 0.4
CC([NH3+])C(N)=O >> CC([NH3+])C(=N)O  12.0 ± 0.4  53.4 ± 0.4
CC([NH3+])C(N)=O >> CC1OC1=[NH2+].N  49.2 ± 0.5  61.1 ± 0.4
CC([NH3+])C(N)=O >> C/C([NH3+])=C(\N)O  20.9 ± 0.4  69.2 ± 0.4
CC([NH3+])CN >> CC(N)C[NH3+]  1.1 ± 0.3  4.9 ± 0.4
CC([NH3+])CN >> CC1C[NH2+]1.N  25.6 ± 0.3  37.8 ± 0.3
CC([NH3+])CN >> C=CCN.[NH4+]  12.3 ± 0.3  56.0 ± 0.4
CC([NH3+])CN >> CC(=[NH2+])CN.[H][H]  23.6 ± 0.3  82.3 ± 0.3
CSC(C)[NH3+] >> CC=[NH2+].CS  10.3 ± 0.3  30.1 ± 0.3
CSC(C)[NH3+] >> CSC(C)=[NH2+].[H][H]  16.2 ± 0.3  79.5 ± 0.3
CSC(C)[NH3+] >> C=C[NH3+].CS  17.7 ± 0.3  84.2 ± 0.4
CSC(C)[NH3+] >> CSCC[NH3+]  -2.0 ± 0.3  114.3 ± 0.7
CC([NH3+])CC(=O)O >> CC1CC(=[OH+])O1.N  43.5 ± 0.5  50.6 ± 0.5
CC([NH3+])CC(=O)O >> CC(O)CC#[O+].N  46.7 ± 0.5  61.9 ± 0.5
CC([NH3+])CC(=O)O >> CC(C)[NH3+].O=C=O  -2.6 ± 0.5  87.2 ± 0.5
CC([NH3+])CC(=O)O >> CC(=O)O.CC=[NH2+]  17.6 ± 0.5  90.0 ± 0.5
CC([NH3+])CCl >> C=CCCl.[NH4+]  14.6 ± 0.3  57.1 ± 0.3
CC([NH3+])CCl >> CC1C[Cl+]1.N  47.2 ± 0.3  57.2 ± 0.3
CC([NH3+])CCl >> CCC=[NH2+].Cl  6.7 ± 0.3  60.8 ± 0.3
CC([NH3+])CCl >> C=C(C)[NH3+].Cl  13.7 ± 0.3  75.9 ± 0.4
CC([NH3+])CCl >> CC(=[NH2+])CCl.[H][H]  26.2 ± 0.4  82.3 ± 0.3
CC([NH3+])CCl >> CC=[NH2+].CCl  12.9 ± 0.3  84.7 ± 0.3